Lowest calculated barriers found (electronic energies, gas phase; products apart; closed-shell steps only)

product, barrier, reaction energy (kcal/mol)

**C#CC/C(CC=C)=N\O**
CC1C=C=C/C(=N\O)C1	53.1 ± 0.6	1.5 ± 0.6
C=CCC1=NOC(=C)C1	57.7 ± 0.6	-28.4 ± 0.6
C=CCC1(N=O)CC1=C	58.0 ± 2.1	18.5 ± 0.6
C#CCC(CC=C)N=O	85.2 ± 0.6	18.0 ± 0.6

**C=CC/C(=N/O)S(C)(=O)=O**
C=CC=C=NO.CS(=O)O	55.6 ± 0.7	36.4 ± 0.7
C=CC/C(=N/O)S(=C)(=O)O	63.4 ± 0.7	45.4 ± 0.7
C[C@@H]1C[C@]1(N=O)S(C)(=O)=O	65.5 ± 0.7	12.9 ± 0.7
C=S1(=O)OCCC/C1=N/O	79.1 ± 0.8	37.7 ± 0.7
C=CCOS(C)(=O)=C=NO	84.3 ± 0.8	64.7 ± 0.7
CS1(=O)=C(NO)CC=CO1	94.3 ± 0.8	46.3 ± 0.7

**C=CC/C(=N\O)P(C)C**
C[C@@H]1C[C@@]1(N=O)P(C)C	46.2 ± 0.6	18.9 ± 0.6
CC1CC(P(C)C)=NO1	53.2 ± 0.6	-14.0 ± 0.6
C=CCC(N=O)P(C)C	86.8 ± 0.6	16.5 ± 0.6

**C=CC/C(=N\O)C(C)(C)C**
C[C@@H]1C[C@@]1(N=O)C(C)(C)C	45.0 ± 0.7	20.3 ± 0.7
CC(C)(C)C1=NOCCC1	81.2 ± 0.7	-8.7 ± 0.7

**C=CC/C(=N/O)c1ccc(C#N)cc1**
N#CC1=C[C@@H]2C3=C[C@H]1C[C@H]2C/C3=N/O	55.3 ± 1.0	28.5 ± 1.0

**C=CC/C(=N/O)OC(C)=O**
C=CC=C=NO.CC(=O)O	56.0 ± 0.7	30.0 ± 0.7
CC1(O)CC=C/C(=N/O)O1	57.2 ± 0.7	-5.6 ± 0.7

**C=CC/C(=N/O)C(=O)O**
C=CCC(=C=O)N=O.O	46.9 ± 0.6	44.1 ± 0.6
CC1C/C(=N/O)C(=O)O1	57.4 ± 0.6	-11.9 ± 0.6
C[C@@H]1C[C@@]1(N=O)C(=O)O	62.6 ± 0.6	17.2 ± 0.6
O=C1OCCC/C1=N/O	66.0 ± 0.6	-8.6 ± 0.6

**C=CC/C(=N/O)S(C)=O**
C=CC/C(=N/[O-])[S+](C)O	44.9 ± 0.7	23.6 ± 0.6
C=CC/C(=N/O)[S+]([CH2-])O	52.3 ± 0.6	29.6 ± 0.6
C=CC/C(=N/OC)SO	58.8 ± 0.7	-0.4 ± 0.6
[CH2-][S+]1OC(C)C/C1=N/O	69.6 ± 0.6	15.3 ± 0.6
CC1CC1(N=O)S(C)=O	72.5 ± 0.6	15.9 ± 0.7
[CH2-][S+]1OCCC/C1=N/O	76.3 ± 0.6	17.1 ± 0.6
C[S+]1OC2C[C-]1N(O)C2	81.3 ± 0.6	39.8 ± 0.6
C=CCO[S+](C)/[C-]=N\O	81.9 ± 0.7	51.1 ± 0.6